Loss of hydrogen, calculated barrier and reaction energy (gas phase, no zero-point energy; products apart; closed-shell steps only; machine-learned potential)

barrier, reaction energy in kJ/mol
C[C@@](N)(CO)[Si@H](O)/C=C\[SiH2]N | C[C@@](N)(CO)[Si@H]1C=C[Si@H](N)O1.[H][H] | 146 ± 3 | -87 ± 3
NB1C/C1=C/S | NB1C=C1C=S.[H][H] | 296 ± 2 | 106 ± 2
FC1CNCN1 | FC1=NCNC1.[H][H] | 436 ± 2 | 119 ± 2
C/C(S)=C(/O)C(O)Cl | CC(=S)C(=O)C(O)Cl.[H][H] | 273 ± 2 | 109 ± 2
C=C[C@@H](CO)[C@@H](C)F | C=C[C@@H](C=O)[C@@H](C)F.[H][H] | 393 ± 3 | 111 ± 2
C[BH2-][OH+]CC | CBOCC.[H][H] | 109 ± 1 | -74 ± 1
SCN1COC1 | S=CN1COC1.[H][H] | 345 ± 2 | 80 ± 2
CC1(S)CNC=C1N | C[C@@]12S[C@@H]1NC=C2N.[H][H] | 250 ± 2 | 116 ± 2
O=C1CN(S)CO1 | O=C1C[N+]([S-])=CO1.[H][H] | 212 ± 2 | 141 ± 2
C[BH2-][NH+]1CC1C(C)=O | CBN1CC1C(C)=O.[H][H] | 195 ± 2 | 32 ± 2
CCC(C)(C)C(O)Br | CCC(C)(C)C(=O)Br.[H][H] | 368 ± 3 | 70 ± 2
CC(C)(C)C[SiH2]O | CC(C)(C)/C=[SiH]/O.[H][H] | 348 ± 2 | 232 ± 2